Calculated relative energies of isomers, kcal/mol (gas phase, electronic energies; best shapes found; from a machine-learned potential)

isomer,energy
CN1CNCC1(C)N,0.0
CNCNCC(C)=N,7.4 ± 0.6
C=NCC(C)(N)NC,8.4 ± 0.6
C=C(N)CNCNC,13.6 ± 0.6

isomer,energy
CNC(=S)N(C)SN,0.0
C/N=C(/S)N(C)SN,21.4 ± 0.6
C[NH+](C)/C([S-])=N/SN,22.0 ± 0.6
C/N=C(\[S-])[NH+](C)SN,27.2 ± 0.6

isomer,energy
C=C(C=O)ON,0.0
C=C1ONC1O,10.8 ± 0.4
NOC1=CC1O,43.1 ± 0.4

isomer,energy
C[C@H]1SCC[C@@]1(N)Br,0.0
C/C(N)=C(\Br)CCS,12.8 ± 0.6
C[C@H](N)[C@@]1(Br)CCS1,14.4 ± 0.6

isomer,energy
C#C/C(=N\C)SC(=C)C#N,0.0
C#CC(=S)N(C)N=C=C=C,49.7 ± 0.7
C=C=C1SC2=C=CN1N2C,115.2 ± 2.1

isomer,energy
CCC1C=C(Cl)SC1,0.0
C/C=C\C=C(\Cl)SC,14.6 ± 0.6
C=C/C=C\C(Cl)SC,18.2 ± 0.6
CS[C@]1(Cl)C=C[C@H]1C,24.8 ± 0.6
[CH2-][S+]1C(Cl)=CC1CC,64.2 ± 0.6